Computed reactions, easiest found (electronic energies, gas phase; reactants and products apart; closed-shell steps only; machine-learned potential, ±0.8 kcal/mol)

{"reactant": "C=CCC(=N)N.CONC(C)O", "reactions_kcal_mol": [{"product": "C/C=N\\OC.C=CCC(=N)N.O", "barrier": 41.1, "reaction_energy": 5.7, "type": "loss of water"}, {"product": "CON([C@@H](C)O)[C@@H](C)CC(=N)N", "barrier": 52.9, "reaction_energy": -20.8, "type": "addition"}, {"product": "CON(CCCC(=N)N)C(C)O", "barrier": 83.2, "reaction_energy": -14.7, "type": "addition"}]}